Isomers by computed energy, kcal/mol (electronic energies, gas phase; best shapes found; machine-learned potential, ±0.6 kcal/mol)

C=C(F)/C(CC)=N/C#N < C=C(F)C(=C)N=C=NC < C=N/C=N/C(=C)C(=C)F < CN=C=NC1=C(F)CC1 < C=C(F)/C(C)=N/C1=NC1 < C=NC1=NC1(C)C(=C)F
0.0, 15.3, 20.3, 23.6, 36.4, 39.3

C=C(OC)C1(N)CS1 < C=C(OC)C(N)C=S < C=C(OC)[C@H]1N[C@@H]1S < C=C(OC)C([NH3+])[C-]=S
0.0, 4.6, 15.4, 63.6

BO/C=C/C(=S)C[SiH3] < BOC1C=C(C[SiH3])S1 < [SiH3]CC(=S)C1[BH2-][O+]=C1
0.0, 7.6, 23.8

CC[C@H]1ON=C(C(C)=S)[C@H]1F < CC/C=C(F)\C(=N/O)C(C)=S < CC(=S)/C(=N/O)[C@]1(F)C[C@@H]1C < CCCC1(F)SC(C)=C1N=O < CCC/C(F)=C(\N=O)C(C)=S
0.0, 16.2, 24.6, 25.5, 28.9